Calculated reactions, lowest barriers found (gas phase, no zero-point energy; products in contact; from a machine-learned potential)

Reactant: O=C(CBr)O[O-]
Product: O=C1COO1.[Br-]
Barrier: 29 ± 2 kJ/mol
Reaction energy: -69 ± 2 kJ/mol

Reactant: O=C(CBr)O[O-]
Product: [O-]/C(=C\Br)OO
Barrier: 73 ± 2 kJ/mol
Reaction energy: +21 ± 2 kJ/mol

Reactant: O=C(CBr)O[O-]
Product: [O-]O/C(O)=C\Br
Barrier: 267 ± 2 kJ/mol
Reaction energy: +156 ± 2 kJ/mol


Reactant: CCC(=O)O[O-]
Product: C/C=C(/[O-])OO
Barrier: 96 ± 1 kJ/mol
Reaction energy: +33 ± 1 kJ/mol

Reactant: CCC(=O)O[O-]
Product: C=C.O=[C-]OO
Barrier: 247 ± 1 kJ/mol
Reaction energy: +179 ± 1 kJ/mol

Reactant: CCC(=O)O[O-]
Product: C/C=C(/O)O[O-]
Barrier: 284 ± 1 kJ/mol
Reaction energy: +138 ± 1 kJ/mol

Reactant: CCC(=O)O[O-]
Product: C/C=C(\[O-])[OH+][O-]
Barrier: 295 ± 1 kJ/mol
Reaction energy: +203 ± 1 kJ/mol


Reactant: O=C(Cc1ccc(Cl)cc1)O[O-]
Product: [O-]/C(=C/c1ccc(Cl)cc1)OO
Barrier: 61 ± 4 kJ/mol
Reaction energy: -22 ± 4 kJ/mol

Reactant: O=C(Cc1ccc(Cl)cc1)O[O-]
Product: C=C([O-])OOc1ccc(Cl)cc1
Barrier: 163 ± 4 kJ/mol
Reaction energy: +79 ± 4 kJ/mol

Reactant: O=C(Cc1ccc(Cl)cc1)O[O-]
Product: [O-][OH+]/C([O-])=C/c1ccc(Cl)cc1
Barrier: 274 ± 4 kJ/mol
Reaction energy: +138 ± 4 kJ/mol

Reactant: O=C(Cc1ccc(Cl)cc1)O[O-]
Product: Clc1cc[c-]cc1.O=C1COO1
Barrier: 290 ± 4 kJ/mol
Reaction energy: +265 ± 4 kJ/mol